Loss of water, calculated reaction energy (gas phase, no zero-point energy; products apart; closed-shell steps only; from a machine-learned potential)

(reaction energy; kJ/mol)
NC(O)CC(=O)S>>N=CCC(=O)S.O  69 ± 2
CCC#CC(N)(O)OC>>CCC#CC(=N)OC.O  21 ± 3
NCC[C@]1(O)C[C@@H]1N>>NCCC1=C(N)C1.O  149 ± 2
O[C@H]1N[C@H]1OP>>O.POC1C=N1  92 ± 2
CN[C@H](O)[C@@H](C)/C(C)=C/CO>>C=CC(=C)[C@H](C)[C@@H](O)NC.O  36 ± 3
C/C(=C\F)OCC(C)O>>C=CCO/C(C)=C/F.O  75 ± 3
CPNC(C)O>>C/C=N\PC.O  61 ± 2
CC[C@H]1SNC[C@@H]1O>>CCC1=CCNS1.O  48 ± 2
NC1=CC(O)C1>>NC1=CC=C1.O  213 ± 2
NC[C@H]1[C@@H]2C[C@]12OCCO>>C=CO[C@]12C[C@H]1[C@@H]2CN.O  62 ± 3
O=C(O)C1=CCC1>>O.O=C=C1C=CC1  175 ± 1
CC(C)(C)C1=CC(O)C1>>CC(C)(C)C1=CC=C1.O  205 ± 2
C=C(C)N(O)C(C)N(C)C>>C=C(C)/N=C(\C)N(C)C.O  -148 ± 3
CCC(C)(O)C(=O)C=S>>C/C=C(/C)C(=O)C=S.O  58 ± 3
CN[C@H](O)[C@](N)(O)Cl>>C/N=C\C(N)(O)Cl.O  93 ± 2